Computed reactant, transition state and product (gas phase, no zero-point energy; from a machine-learned potential, ±0.6 kcal/mol)

C=CC(C)[Si](C)(C)C(C)=O → C=CC(C)[Si](C)(C)C.[C-]#[O+] (loss of carbon monoxide)

Reactant (Å):
C -0.594 1.809 2.622
C -0.648 0.608 2.038
C 0.382 0.029 1.118
C 1.725 0.757 1.151
Si -0.326 -0.012 -0.639
C -1.963 -0.911 -0.654
C -0.448 1.702 -1.343
C 0.943 -1.000 -1.698
C 0.934 -2.511 -1.672
O 1.772 -0.394 -2.360
H -1.401 2.150 3.256
H 0.248 2.473 2.493
H -1.523 -0.008 2.217
H 0.532 -1.018 1.405
H 2.456 0.259 0.514
H 2.120 0.794 2.167
H 1.631 1.783 0.794
H -1.879 -1.898 -0.195
H -2.722 -0.350 -0.108
H -2.322 -1.047 -1.676
H -1.057 1.707 -2.247
H -0.898 2.386 -0.623
H 0.543 2.071 -1.608
H -0.005 -2.875 -2.093
H 0.976 -2.867 -0.640
H 1.773 -2.908 -2.239

Transition state (Å), 55 kcal/mol above it:
C -0.034 1.769 2.557
C -0.297 0.592 1.985
C 0.550 -0.111 0.969
C 1.943 0.496 0.802
Si -0.381 -0.136 -0.687
C -2.057 -0.961 -0.799
C -0.819 1.676 -1.008
C 0.842 -0.355 -2.146
C 0.530 -2.193 -1.102
O 1.593 -0.621 -2.977
H -0.716 2.200 3.275
H 0.862 2.331 2.328
H -1.215 0.083 2.263
H 0.655 -1.150 1.285
H 2.555 -0.107 0.132
H 2.458 0.551 1.763
H 1.898 1.507 0.396
H -2.113 -1.894 -0.243
H -2.824 -0.275 -0.436
H -2.289 -1.185 -1.843
H -1.267 1.772 -2.001
H -1.533 2.063 -0.281
H 0.062 2.321 -0.987
H 0.219 -2.681 -2.027
H 0.019 -2.659 -0.260
H 1.608 -2.304 -0.977

Product (Å), at -5 kcal/mol:
C -0.447 1.756 2.685
C -0.653 0.518 2.227
C 0.267 -0.264 1.346
C 1.679 0.314 1.265
Si -0.508 -0.449 -0.376
C -2.263 -1.067 -0.201
C -0.498 1.208 -1.235
C 2.359 0.414 -3.877
C 0.492 -1.686 -1.360
O 2.974 0.063 -4.755
H -1.187 2.249 3.299
H 0.459 2.305 2.468
H -1.585 0.028 2.489
H 0.323 -1.284 1.747
H 2.334 -0.334 0.683
H 2.112 0.429 2.260
H 1.682 1.295 0.790
H -2.308 -1.986 0.385
H -2.897 -0.325 0.288
H -2.696 -1.277 -1.180
H -1.046 1.157 -2.177
H -0.967 1.971 -0.613
H 0.518 1.531 -1.465
H 0.069 -1.820 -2.357
H 0.507 -2.663 -0.872
H 1.524 -1.354 -1.482

Bond lengths, start to saddle to product (Å; atoms in order): Si5–C8 1.93, 1.92, 4.61; C8–C9 1.51, 2.14, 3.77; Si5–C9 2.98, 2.29, 1.87


COC1=CC(C)P1 → C/C=C/C(=P)OC (ring opening)

Reactant (Å):
C 1.253 2.654 -0.477
O -0.041 2.117 -0.242
C -0.059 0.797 0.015
C -1.080 0.016 0.400
C -0.415 -1.337 0.489
C -1.032 -2.446 -0.344
P 1.156 -0.560 -0.225
H 1.114 3.710 -0.683
H 1.888 2.534 0.401
H 1.722 2.172 -1.337
H -2.122 0.261 0.570
H -0.251 -1.663 1.517
H -0.438 -3.358 -0.294
H -1.111 -2.147 -1.388
H -2.035 -2.677 0.017
H 1.916 -0.413 0.965

Transition state (Å), 23 kcal/mol above it:
C 1.355 2.691 -0.190
O 0.103 2.057 0.023
C 0.124 0.713 -0.006
C -1.017 -0.065 0.043
C -0.671 -1.398 0.378
C -1.397 -2.579 -0.188
P 1.410 -0.440 -0.389
H 1.146 3.745 -0.339
H 2.008 2.563 0.671
H 1.844 2.277 -1.076
H -2.003 0.240 -0.288
H -0.147 -1.565 1.306
H -0.815 -3.490 -0.071
H -1.623 -2.443 -1.244
H -2.341 -2.723 0.345
H 2.487 0.077 0.407

Product (Å), at -2 kcal/mol:
C 1.374 2.658 -0.167
O 0.325 1.705 -0.193
C 0.637 0.394 -0.169
C -0.592 -0.399 -0.293
C -0.789 -1.588 0.285
C -2.030 -2.401 0.117
P 2.150 -0.391 -0.090
H 0.892 3.625 -0.256
H 1.927 2.600 0.770
H 2.057 2.496 -1.002
H -1.379 0.056 -0.886
H -0.008 -1.995 0.919
H -1.798 -3.367 -0.332
H -2.752 -1.891 -0.518
H -2.496 -2.602 1.082
H 2.948 0.757 0.118

Bond lengths, start to saddle to product (Å; atoms in order): C5–P7 1.89, 2.42, 3.20